Loss of methanethiol, calculated reaction energy (gas phase, no zero-point energy; products apart; closed-shell steps only; ±0.5 kcal/mol)

(reaction energy; kcal/mol)
CC(O)=C=C=C(O)CS>>CC(O)=C=C=C=O.CS  20.9
CCC1(SC)CC1>>CC=C1CC1.CS  34.7
CS[C@@H](C)[C@@H]1CN1>>C=CC1CN1.CS  23.7
C[BH2-][NH2+]CSC>>C=[NH+][BH2-]C.CS  22.4
C#CC(C)(NC)SC>>C#C/C(C)=N\C.CS  12.8